Addition: 15 computed examples (gas phase, no zero-point energy; relative to separate molecules; closed-shell steps only; from a machine-learned potential)

(barrier, reaction energy; eV)
F.NCc1ccco1>>NCC1(F)CC=CO1  2.00 ± 0.02  -0.21 ± 0.02
C=P.Fc1ccc(-c2ccco2)cc1>>C=PC1(c2ccc(F)cc2)CC=CO1  1.64 ± 0.04  -0.16 ± 0.04
C=P.O=Cc1ccccc1>>C=PC1(C=O)C=CCC=C1  2.04 ± 0.03  0.44 ± 0.03
C=C=CCCP.CSN(C)C=N>>C#CC(CCP)NCN(C)SC  1.77 ± 0.04  -0.01 ± 0.04
C=P.O=CC(F)(F)F>>C=PC(O)C(F)(F)F  2.59 ± 0.02  -0.99 ± 0.02
CCC=O.Oc1ccccc1>>CCC(O)Oc1ccccc1  1.50 ± 0.02  -0.51 ± 0.02
C#CCC=O.C=CC=C>>C#C/C=C\OC(C)C=C  1.49 ± 0.02  -0.44 ± 0.02
C#N.CC(C)c1ccco1>>C=NC1C=COC1=C(C)C  2.06 ± 0.03  0.60 ± 0.03
C1=COCO1.ClC1=C(Cl)B1>>ClC1=C(Cl)B1C1COCO1  1.20 ± 0.03  -1.30 ± 0.03
N#CC=O.P>>N#CC(O)P  1.67 ± 0.02  -0.80 ± 0.02
CCC=O.Oc1ccccc1>>CCC(=O)C1C=CCC=C1O  2.51 ± 0.02  0.15 ± 0.02
N#CCc1ccco1.S>>N=C(S)Cc1ccco1  2.17 ± 0.03  -0.31 ± 0.03
CC(=O)O.FCc1ccco1>>CC(=O)OC1(CF)CC=CO1  1.64 ± 0.03  0.01 ± 0.03
Br.CC(=O)C=O>>CC(=O)C(O)Br  1.02 ± 0.02  -0.76 ± 0.02
O=C1C=CO1.OC/C=C/[SiH3]>>O=C1OC[C@H]1[C@@H](C=[SiH2])CO  1.15 ± 0.03  -0.97 ± 0.03